Addition: 15 computed examples (gas phase, no zero-point energy; relative to the pair in contact; closed-shell steps only)

reaction energy in kcal/mol
COC(=O)/C=C/SC.[C-]#N | CO/C([O-])=C\C(C#N)SC | -7.7 ± 0.7
C=C[O-].COC(=O)/C=C/C=O | C=COC(/C=C\[O-])C(=O)OC | -1.2 ± 0.5
C/C=C/C(=O)OC.[C-]#N | C[CH-]C(C#N)C(=O)OC | 28.8 ± 0.6
C=CC(=O)OC.C[O-] | COC/C=C(\[O-])OC | -17.3 ± 0.3
COC(=O)/C=C/CF.[C-]#N | CO[C-](/C=C/CF)OC#N | 42.9 ± 0.7
COC(=O)/C=C\[Si](C)(C)C.[C-]#N | CO/C([O-])=C/C(C#N)[Si](C)(C)C | -14.4 ± 0.8
COC(=O)/C=C/CN.[C-]#N | COC(=O)C(C#N)[CH-]CN | 24.8 ± 0.7
COC(=O)/C=C/[N+](=O)[O-].[CH2-]C#N | COC(=O)/C=C/N([O-])OCC#N | -22.1 ± 0.8
COC(=O)/C=C\[Si](C)(C)C.[C-]#N | CO/C([O-])=C\C(C#N)[Si](C)(C)C | -12.3 ± 0.8
COC(=O)/C=C/C(C)(C)C.[F-] | CO/C([O-])=C/C(F)C(C)(C)C | -1.7 ± 0.8
COC(=O)/C=C/P(C)C.[C-]#N | COC(=O)C(C#N)[CH-]P(C)C | 11.1 ± 0.8
C=C/C=C\C(=O)OC.[C-]#N | CO/C([O-])=C\C=C/CC#N | -24.0 ± 0.7
CC(=O)[O-].COC(=O)/C=C/C(F)F | CO/C([O-])=C/C(OC(C)=O)C(F)F | 9.3 ± 0.9
C#C/C=C/C(=O)OC.C[S-] | C#CC(/C=C(/[O-])OC)CS | -1.4 ± 0.7
C/C=C/C(=O)OC.[C-]#N | C/C=C/C([O-])(C#N)OC | 10.7 ± 0.6